Addition, calculated (gas phase, electronic energies; relative to separate molecules; closed-shell steps only; from a machine-learned potential)

barrier in kJ/mol
- C1=CCC=C1.FC(F)C1CO1 → FC(F)[C@H]1O[C@@H]1[C@@H]1C=CCC1: 226 ± 3
- C=C/C=C/OC.[SiH3]C1CO1 → C=C[C@H](COC)[SiH2][C@H]1CO1: 232 ± 3
- C=C/C=C/OC.SC1CO1 → C/C=C\[C@H](OC)[C@H]1O[C@@H]1S: 219 ± 3
- C#N.Nc1ccc(C2CO2)cc1 → N=C[C@H]1C=C([C@H]2CO2)C=CC1=N: 188 ± 4
- C=CC(=C)C.CSC1CO1 → C=C(C)C(C)[S+]([CH2-])C1CO1: 211 ± 9
- O=C1OCC1Br.S=NCC#CS → O[C@]1(C(=C=S)CN=S)OC[C@@H]1Br: 83 ± 9
- C=[N+](C)[O-].N#CCC1CO1 → CN(O)C[C@H]1O[C@@H]1CC#N: 181 ± 3
- C1=CCC=C1.O=CC1CO1 → C1=CC(O/C=C2\CO2)CC1: 188 ± 2
- C=C(C)C1C=C1.NOC1=CCP1 → C[C@H](C[C@@]1(ON)C=CP1)C1C=C1: 146 ± 4
- C1=CCC=C1.FC1CO1 → F[C@]1([C@@H]2C=CCC2)CO1: 217 ± 3